Addition, calculated (gas phase, no zero-point energy; relative to separate molecules; closed-shell steps only; from a machine-learned potential, ±0.8 kcal/mol)

barrier, reaction energy in kcal/mol
- C=C(F)NO.CCN1C=C1Cl → CCN1[C@H](Cl)[C@H]1C/C(F)=N\O: 19, -81
- CBC/C=C/N.S=C1CC=NN1 → CBCCC(N)SC1=NN=CC1: 24, -11
- C#CS/C=C/C.CC1C=CC=N1 → C/C=C/S/C=C/C1C=NC(C)=C1: 31, -39
- C=NCCNC.OCC(Cl)=C=S → CNCCNCC(=S)/C(Cl)=C/O: 32, -36
- C=N/C(C)=C/P.N#CC1(Br)C=C1 → C=NC(=C)C(P)C(=N)C1(Br)C=C1: 36, -9
- C#CC(=C)O.C#CCC(O)Cl → C#CC[C@H](Cl)O[C@@](C)(O)C#C: 43, -18
- CCCNPS.Cc1nsc(Br)c1Cl → CCCNP(S)[C@]1(Br)SN=C(C)[C@H]1Cl: 45, -11
- C=NC(S)CO.ON/C=C/Br → C=N[C@H](CO)S[C@@H](Br)CNO: 50, -24
- C1=COCCO1.N=C(N)CCO → N=C(CCO)NC1COCCO1: 64, -20